Calculated reactions (gas phase, electronic energies; closed-shell steps only; from a machine-learned potential)

CC(=O)OC=C=CF
* C#CC(F)OC(C)=O, activation energy 37.1 ± 0.6 kcal/mol  ([3,3] sigmatropic shift)
* C=C=O.O=C/C=C\F, activation energy 51.0 ± 0.6 kcal/mol  (loss of ketene)
* C=C=O.O=C/C=C/F, activation energy 53.7 ± 0.6 kcal/mol  (loss of ketene)
* C#CC=O.CC(=O)F, activation energy 60.4 ± 0.6 kcal/mol
* C=C(O)OC=C=CF, activation energy 78.5 ± 0.6 kcal/mol  ([1,3] hydrogen shift)

C=CC(=C=NSC)CC
* C=CC(C#N)CC.C=S, activation energy 27.5 ± 0.7 kcal/mol
* C/C=C1/C(=N/SC)C1C, activation energy 72.3 ± 0.6 kcal/mol
* C#C.CCC#CNSC, activation energy 82.7 ± 0.6 kcal/mol  (loss of acetylene)

C=C(C)C(O)OC1=C(O)CC1
* C/C(=C\O)CC1(O)CCC1=O, activation energy 31.1 ± 0.5 kcal/mol  ([3,3] sigmatropic shift)
* C=C(C)C=O.O=C1CCC1O, activation energy 35.2 ± 0.5 kcal/mol
* C=C(C)C=O.OC1=C(O)CC1, activation energy 44.8 ± 0.4 kcal/mol
* C=C(C)C(O)OC(=C=O)CC, activation energy 81.8 ± 0.4 kcal/mol

CC(CO)(CNN)CPN
* C=N.CC(N)(CO)CPN, activation energy 85.2 ± 2.2 kcal/mol
* CC(C)(CNN)CP(N)O, activation energy 92.5 ± 0.8 kcal/mol
* C=O.CC(CNN)CPN, activation energy 94.1 ± 0.7 kcal/mol  (loss of formaldehyde)

CC1(C)CC(=O)NC1=C=O
* CC1(C)CC(O)=NC1=C=O, activation energy 50.2 ± 0.7 kcal/mol  ([1,3] hydrogen shift)
* C[C@@]12CC(=O)N[C@]1(C=O)C2, activation energy 60.8 ± 2.1 kcal/mol
* C=C(C)CC(=O)NC#CO, activation energy 67.2 ± 0.7 kcal/mol
* CC1(C)C=C([O-])[NH+]=C1C=O, activation energy 73.7 ± 2.1 kcal/mol  ([1,4] hydrogen shift)
* CC1(C)C=C(O)NC1=C=O, activation energy 76.9 ± 0.7 kcal/mol  ([1,3] hydrogen shift)
* CC1(C)C[C@@]23N[C@@]12C(=O)O3, activation energy 77.7 ± 0.8 kcal/mol
* CC(=O)C1=C(C)CC(=O)N1, activation energy 83.5 ± 0.7 kcal/mol  ([1,3] shift of a group)
* CC(C)(C=C=O)C(N)=C=O, activation energy 83.7 ± 0.7 kcal/mol
* CC(C)(C)C(=C=O)N=C=O, activation energy 89.3 ± 2.1 kcal/mol

C=C1COCCC(C)C1
* C=C(C)CC(C)CC=O, activation energy 51.5 ± 0.4 kcal/mol
* C=C(C)COC/C=C/C, activation energy 67.0 ± 0.4 kcal/mol
* C=CCCOCC(=C)C, activation energy 84.9 ± 0.4 kcal/mol
* C=C(C=O)CC(C)CC, activation energy 88.6 ± 2.0 kcal/mol
* C[C@@H]1C[C@H]2COC[C@H]1C2, activation energy 131.8 ± 0.4 kcal/mol